Easiest reactions found, calculated (electronic energies, gas phase; products apart; closed-shell steps only; machine-learned potential)

Start: C[C@@]12O[C@@H]1N=C2Br

| product | barrier (kJ/mol) | reaction energy (kJ/mol) |
|---|---|---|
| CC1(C=O)N=C1Br | 99 ± 2 | -98 ± 2 |
| C/C([O-])=C\[N+]#CBr | 100 ± 2 | -81 ± 2 |
| Cc1ocnc1Br | 144 ± 9 | -268 ± 2 |
| CC1(Br)N=CC1=O | 199 ± 2 | -159 ± 2 |


Start: CON(O)C(C)(C)C#N

| product | barrier (kJ/mol) | reaction energy (kJ/mol) |
|---|---|---|
| CC(C)(C#N)N=O.CO | 183 ± 3 | -6 ± 3 |
| CC(C)=C=N.CON=O | 189 ± 3 | 108 ± 3 |
| CON(C#N)C(C)(C)O | 332 ± 3 | -88 ± 3 |


Start: C=C(C#CPN)CNC

| product | barrier (kJ/mol) | reaction energy (kJ/mol) |
|---|---|---|
| C=C(CNC)C1=P(N)=C1 | 202 ± 3 | -17 ± 3 |
| C=C(C=C=[PH]=N)CNC | 331 ± 9 | 116 ± 3 |